Isomers by computed energy, kJ/mol (gas phase, no zero-point energy; best shapes found; from a machine-learned potential)

CN1C[C@@H](F)C[C@@H]1F < C=CN(C)C(C)(F)F < C=CN(C)CC(F)F
0, 27 ± 2, 68 ± 2

C=C1CN(C)CC(C)O1 < C/C=C\N(C)CC(C)=O < C=C(O)CN(C)/C=C\C < C/C=C\N(C)/C=C(\C)O
0, 9 ± 3, 40 ± 3, 48 ± 3

[C-]#[N+]C(C)CC=C < C=CC/C=N/C=C < C1=CN2CCCC12 < C=CCC1CC=N1 < C[C@@H]1C[C@]12CC=N2 < C[C@@H]1C[C@@]12CC=N2 < C[C@@H]1C[C@@H]2C=CN12
0, 10 ± 2, 18 ± 2, 39 ± 2, 63 ± 2, 64 ± 2, 103 ± 2

C=CN(C)Cc1ccc(C#N)cc1 < C=C1C=CC(C#N)=CC1C/C=N/C < C=C[NH+](C)[CH-]c1ccc(C#N)cc1
0, 87 ± 4, 217 ± 4

CN(/C=C/CCl)CCO < CN1C[C@@H](O)[C@@H]1CCCl < C=CC(Cl)N(C)CCO
0, 8 ± 3, 11 ± 3

CC/C=C\C=N\CCF < C/N=C/C=C\CCCF < C=C/C=C\N(C)CCF
0, 5 ± 3, 54 ± 3

C=CN(C)COC(C)=O < C=C1OCCN(C)CO1 < C=CN(C)COC(=C)O < [CH-]=C[NH+](C)COC(C)=O
0, 107 ± 3, 111 ± 3, 298 ± 3

C=C1CCB1C < C=BC1(C)CC1 < CB1CC12CC2 < C=BCC1CC1
0, 82 ± 2, 92 ± 2, 105 ± 2

CC1COCC(CO)=C1F < C[C@@H]1COC[C@]2(CO2)[C@@H]1F < C=C(C)C(F)=C(CO)CO
0, 42 ± 3, 51 ± 3